Computed reactions, easiest found (electronic energies, gas phase; products apart)

Reactions of CS(=O)(=O)/C=C(/O)Cc1cccs1

| product | reaction energy (kcal/mol) | barrier (kcal/mol) | kind |
|---|---|---|---|
| CS(=O)(O)=C/C(O)=C\c1cccs1 | 38.2 ± 0.9 | 47.1 ± 1.0 | [1,5] hydrogen shift |
| C=S(=O)(O)/C=C(/O)Cc1cccs1 | 48.3 ± 0.9 | 65.9 ± 0.9 | [1,3] hydrogen shift |
| CS(=O)(=O)[C@@H]1[C@H](O)[C@@H]1c1cccs1 | 12.9 ± 0.9 | 70.0 ± 0.9 |  |
| O=S1(=O)C[C@@H]1[C@@H](O)Cc1cccs1 | 21.9 ± 0.9 | 90.2 ± 2.2 |  |


Reactions of C=C/C=C(\O)CC(=O)O

| product | reaction energy (kcal/mol) | barrier (kcal/mol) | kind |
|---|---|---|---|
| C/C=C\C(=O)CC(=O)O | -6.3 ± 0.4 | 25.8 ± 0.4 | [1,5] hydrogen shift |
| C=CCC(=C)O.O=C=O | -0.8 ± 0.4 | 37.8 ± 0.4 | loss of carbon dioxide |
| C=CC1C(=O)CC1(O)O | 21.6 ± 0.4 | 47.8 ± 0.4 |  |
| C/C=C/C(=O)CC(=O)O | -8.7 ± 0.4 | 59.3 ± 0.4 | [1,5] hydrogen shift |
| C=C/C=C(/C)O.O=C=O | -6.6 ± 0.4 | 77.9 ± 0.4 | loss of carbon dioxide |


Reactions of CC(=O)N/C=C(\O)CC(F)(F)F

| product | reaction energy (kcal/mol) | barrier (kcal/mol) | kind |
|---|---|---|---|
| CC1(O)NC=C(CC(F)(F)F)O1 | 13.9 ± 0.8 | 34.2 ± 0.8 |  |
| CC(=O)N/C=C(\O)C=C(F)F.F | 30.5 ± 0.8 | 72.8 ± 0.9 | loss of hydrogen fluoride |
| C=C=O.N=CC(O)CC(F)(F)F | 44.8 ± 0.8 | 87.6 ± 0.9 | loss of ketene |
| C.O=C=N/C=C(\O)CC(F)(F)F | 18.0 ± 0.8 | 88.0 ± 0.8 | loss of methane |
| CC(=O)C(O)(C=N)CC(F)(F)F | 14.7 ± 0.8 | 91.1 ± 0.8 | [1,3] shift of a group |
| CC(=O)NC=C=O.CC(F)(F)F | 24.6 ± 0.8 | 102.5 ± 0.8 |  |


Reactions of COC(=O)C/C(O)=C\S

| product | reaction energy (kcal/mol) | barrier (kcal/mol) | kind |
|---|---|---|---|
| COC1(O)CC(O)=CS1 | 12.2 ± 0.6 | 39.2 ± 0.6 |  |
| COC1(O)C/C(=C\S)O1 | 26.3 ± 0.6 | 49.6 ± 0.6 |  |
| C=C(O)OC.O=C=CS | 45.1 ± 0.6 | 52.5 ± 0.6 |  |
| COC(=O)CC(=O)CS | -7.3 ± 0.6 | 58.9 ± 0.6 | [1,3] hydrogen shift |
| C=C(O)C=S.COC=O | 22.1 ± 0.6 | 60.6 ± 0.6 |  |


Reactions of C=C(C)/C=C(\O)CC

| product | reaction energy (kcal/mol) | barrier (kcal/mol) | kind |
|---|---|---|---|
| CCC(=O)C=C(C)C | -9.7 ± 0.3 | 22.6 ± 0.3 | [1,5] hydrogen shift |
| C=C(C)[C@@H]1[C@@H](C)[C@@H]1O | 16.1 ± 0.3 | 81.7 ± 0.3 |  |


Reactions of O/C(=C/[C@@H]1CO1)C[C@H]1CO1

| product | reaction energy (kcal/mol) | barrier (kcal/mol) | kind |
|---|---|---|---|
| O=C/C=C\[C@H](O)C[C@H]1CO1 | -19.8 ± 0.4 | 47.6 ± 0.4 |  |
| CC(=O)/C=C(/O)CC1CO1 | -32.0 ± 0.4 | 65.6 ± 2.1 |  |